Calculated relative energies of isomers, kcal/mol (gas phase, electronic energies; best shapes found; machine-learned potential, ±0.6 kcal/mol)

| isomer | energy |
|---|---|
| CC(C)=N/N=C\O | 0 |
| CC(C)=N/N=C/O | 3 |
| CC(C)(C=O)N=N | 16 |
| CC1(C)N=NC1O | 25 |
| CC1(C)[N-][NH+]=C1O | 56 |

---

| isomer | energy |
|---|---|
| CCOC1=CC/C1=C/Cl | 0 |
| C=CC(=C=CCl)OCC | 7 |
| C#C/C(=C\CCl)OCC | 9 |
| C/C=C(\C#CCl)OCC | 13 |

---

| isomer | energy |
|---|---|
| C/C=C(\C=N)CC | 0 |
| C=C/C(=C\N)CC | 2 |
| CCC1=CNC1C | 18 |

---

| isomer | energy |
|---|---|
| C/C=N/C1(C)CCCO1 | 0 |
| CC/N=C(/C)CCC=O | 7 |
| C=C(CCCO)/N=C/C | 15 |
| C=CCO/C(C)=N\CC | 20 |